Calculated reactions, lowest barriers found (gas phase, no zero-point energy; relative to separate molecules; products apart, ions in contact; closed-shell steps only)

**CC(=O)Cl.[CH2-][S+](C)C**

| product | reaction energy (kcal/mol) | barrier (kcal/mol) | kind |
|---|---|---|---|
| CC(=O)C[S+](C)C.[Cl-] | -34.7 ± 0.6 | -1.8 ± 0.6 | substitution at carbon |
| C=C([O-])Cl.C[S+](C)C | -5.8 ± 0.6 | 10.7 ± 0.6 | hydrogen transfer between molecules |
| CCl.[CH2-][S+](C)C(C)=O | 7.1 ± 0.6 | 53.9 ± 0.6 |  |


**Br.O=C(Cl)CCl**

| product | reaction energy (kcal/mol) | barrier (kcal/mol) | kind |
|---|---|---|---|
| OC(Cl)(Br)CCl | -1.9 ± 0.5 | 29.7 ± 0.4 | addition |
| Cl.O=C(Br)CCl | -1.4 ± 0.5 | 30.6 ± 0.4 |  |


**C=C1C[C@H](C)[C@H]1CCl**

| product | reaction energy (kcal/mol) | barrier (kcal/mol) | kind |
|---|---|---|---|
| C=C1C[C@H](C)[C@@H](Cl)C1 | -21.5 ± 0.6 | 59.6 ± 0.6 |  |
| C=C=CCCl.C=CC | 34.6 ± 0.6 | 67.6 ± 0.6 | retro-[2+2] cycloaddition |


**C=N[C@H](O)[C@@H](C)CCl**

| product | reaction energy (kcal/mol) | barrier (kcal/mol) | kind |
|---|---|---|---|
| C=N.CC(C=O)CCl | 16.7 ± 0.6 | 47.5 ± 0.6 |  |
| C/N=C/O.C=CCCl | 17.5 ± 0.6 | 54.4 ± 0.6 |  |
| C=NC(O)C(=C)C.Cl | 20.0 ± 0.6 | 59.0 ± 0.6 | loss of hydrogen chloride |
| C/N=C\O.C=CCCl | 21.1 ± 0.6 | 60.7 ± 0.6 |  |
| C=N[C@H](O)[C@H](Cl)CC | -1.1 ± 0.6 | 64.1 ± 0.6 |  |
| C=N/C=C(/C)CCl.O | 12.7 ± 0.6 | 68.5 ± 0.6 | loss of water |
| C=NC=O.CCCCl | 13.7 ± 0.6 | 93.5 ± 0.6 |  |


**CN(C#N)C(N)P(C)O**

| product | reaction energy (kcal/mol) | barrier (kcal/mol) | kind |
|---|---|---|---|
| CN=C=N.CP(O)C=N | 21.0 ± 0.6 | 33.1 ± 0.6 |  |
| CN1C(=N)OP(C)C1N | -14.9 ± 0.6 | 40.4 ± 0.6 |  |
| C/P=C(/N)N(C)C#N.O | 27.9 ± 0.6 | 65.6 ± 0.6 | loss of water |


**C=NC(=C)C1COCC=N1**

| product | reaction energy (kcal/mol) | barrier (kcal/mol) | kind |
|---|---|---|---|
| C=C1[N-]C[N+]2=CCOCC12 | 28.0 ± 0.7 | 29.0 ± 0.8 | ring closure (ring of 5) |
| C=NC(=C)C(=C)/N=C\CO | 9.4 ± 0.7 | 75.4 ± 0.7 |  |


**CCC1=P2(C)OC12C.CS/C(S)=C\F**

| product | reaction energy (kcal/mol) | barrier (kcal/mol) | kind |
|---|---|---|---|
| CC[C@]1(S/C(=C/F)SC)[C@H](C)OP1C | -21.9 ± 1.0 | 57.5 ± 1.0 |  |
| CSC(S)C(F)C(C)C1=P2(C)OC12C | -26.4 ± 1.0 | 76.4 ± 1.0 | addition |


**C=C[C@]12SCC1=C(C)[C@@]2([SiH3])Cl**

| product | reaction energy (kcal/mol) | barrier (kcal/mol) | kind |
|---|---|---|---|
| C=CC1=C(/C(C)=C(/[SiH3])Cl)CS1 | -31.6 ± 0.8 | 22.2 ± 0.8 | ring opening |


**C=COC.O=C(Cl)C[SiH3]**

| product | reaction energy (kcal/mol) | barrier (kcal/mol) | kind |
|---|---|---|---|
| COC(C)O/C(Cl)=C/[SiH3] | -0.9 ± 0.6 | 32.2 ± 0.6 | addition |
| COCCO/C(Cl)=C/[SiH3] | 7.5 ± 0.6 | 50.1 ± 0.6 | addition |
| C=C.CO[SiH2]CC(=O)Cl | -33.6 ± 0.6 | 51.8 ± 0.7 |  |
| CO[C@H]1C[SiH2]C[C@@H](Cl)O1 | -24.0 ± 0.6 | 53.5 ± 0.6 |  |


**C=CCCC(=O)Cl.C=[N+](C)[O-]**

| product | reaction energy (kcal/mol) | barrier (kcal/mol) | kind |
|---|---|---|---|
| CN1CC(CCC(=O)Cl)CO1 | -30.7 ± 0.8 | 14.4 ± 0.8 | [3+2] cycloaddition |


**C/C(F)=C1/CCCC1=S**

| product | reaction energy (kcal/mol) | barrier (kcal/mol) | kind |
|---|---|---|---|
| C=C(F)C1=C(S)CCC1 | 4.6 ± 0.6 | 25.6 ± 0.6 | [1,5] hydrogen shift |
| CC1(F)SC2=C1CCC2 | 16.9 ± 0.6 | 35.7 ± 0.6 | ring closure (ring of 4) |
| C=C(F)C(=C=S)CCC | 24.8 ± 0.6 | 97.7 ± 2.1 |  |


**C/N=C(\[SiH3])OC(C)C**

| product | reaction energy (kcal/mol) | barrier (kcal/mol) | kind |
|---|---|---|---|
| C=CC.CNC(=O)[SiH3] | 6.3 ± 0.6 | 49.2 ± 0.6 | loss of propene |
| CC(C)N(C)C(=O)[SiH3] | -13.7 ± 0.6 | 51.8 ± 0.6 | [1,3] shift of a group |
| CC(C)O.CN=C=[SiH2] | 41.1 ± 0.6 | 65.6 ± 0.6 |  |